Loss of hydrogen fluoride, calculated reaction energy and barrier (electronic energies, gas phase; relative to the pair in contact; products in contact; closed-shell steps only; machine-learned potential, ±0.4 kcal/mol)

reaction energy, barrier in kcal/mol
C/C=N\C.[F-] | C.F.[CH2-]C#N | -10.8 | 52.2
C/N=C/F.[Br-] | CBr.F.[C-]#N | 11.0 | 52.2
C/N=C\O.[F-] | C.F.N#C[O-] | -56.0 | 41.2
C=NCOC(C)=O.[F-] | COC(C)=O.F.[C-]#N | -19.4 | 59.9
C/N=C/C(F)F.[Cl-] | CN=C=CF.F.[Cl-] | 13.9 | 70.2
C=NCC#N.[F-] | CC#N.F.[C-]#N | -29.5 | 38.4